Substituent effects on [R]C1=CC1 with ozone ([3+2] cycloaddition), calculated (gas phase, electronic energies; relative to separate molecules; lowest routes found)

R = tert-butyl: CC(C)(C)C1=CC1.O=[O+][O-] → CC(C)(C)[C@]12C[C@H]1OOO2

| R | barrier (kcal/mol) | reaction energy (kcal/mol) |
|---|---|---|
| tert-butyl | -1.9 ± 0.4 | -76.0 ± 0.4 |
| isopropyl | -1.6 ± 0.4 | -76.5 ± 0.4 |
| carboxy | -0.5 ± 0.4 | -76.5 ± 0.4 |
| 4-methylphenyl | -0.5 ± 0.6 | -72.2 ± 0.6 |
| chloromethyl | -0.4 ± 1.9 | -76.2 ± 2.1 |
| cyanomethyl | -0.3 ± 0.7 | -76.1 ± 0.6 |
| 4-pyridyl | -0.1 ± 1.0 | -72.5 ± 1.0 |
| ethynyl | -0.1 ± 0.3 | -71.7 ± 0.3 |
| fluoromethyl | -0.1 ± 1.1 | -76.0 ± 1.2 |
| 2-furyl | 0.4 ± 0.4 | -71.2 ± 0.5 |
| isopropenyl | 1.0 ± 0.6 | -72.6 ± 0.6 |